Isomers by computed energy, kcal/mol (electronic energies, gas phase; best shapes found; ±0.7 kcal/mol)

| isomer | energy |
|---|---|
| CC(C)(C)/N=C/C=C/C(F)F | 0.0 |
| CC(C)(C)/N=C/C(F)/C=C/F | 11.1 |
| CC(C)(C)NC=C=CC(F)F | 18.6 |

| isomer | energy |
|---|---|
| C[C@@H]1CC[Si@](F)(CS)NC1 | 0.0 |
| CC[C@@H]1CN[Si@@](F)(CS)C1 | 3.6 |
| C=C(C)CC[Si](N)(F)CS | 8.9 |
| C=N[Si](F)(CS)CCCC | 23.5 |
| C/C=C/C[Si](F)(CN)CS | 37.1 |
| CCC(C)CN/[Si](F)=C/S | 51.2 |
| CCC(C)C/N=[Si](\F)CS | 51.3 |
| C[C-]1CC[Si](F)(CS)[NH2+]C1 | 77.3 |

| isomer | energy |
|---|---|
| O[C@@H]1CC[C@](S)(Cl)C1 | 0.0 |
| CC(S)(Cl)CCC=O | 4.6 |
| CCC(S)(Cl)CC=O | 6.9 |
| CC(O)CCC(=S)Cl | 8.8 |
| CCC(O)CC(=S)Cl | 9.8 |

| isomer | energy |
|---|---|
| CC(=O)C1NCOC1(C)C | 0.0 |
| CC1OCN=C1C(C)(C)O | 2.7 |
| C=NC(C(C)=O)C(C)(C)O | 7.9 |
| C=NC(C(=C)O)C(C)(C)O | 17.8 |

| isomer | energy |
|---|---|
| CC=C=N/C=C\C=C\Cl | 0.0 |
| CC#C/N=C\C=C/CCl | 9.7 |
| CC1=C=NC=CC1CCl | 13.4 |
| CC=C=NC=C=CCCl | 18.6 |

| isomer | energy |
|---|---|
| CN1CC(Br)CC(C)(C)C1=N | 0.0 |
| CNCC(Br)CC(C)(C)C#N | 10.4 |
| CC(C)CC(Br)CN(C)C#N | 15.6 |
| C=NCC(Br)CC(C)(C)C=N | 28.3 |

| isomer | energy |
|---|---|
| C=C1CCN([SiH3])C1=C | 0.0 |
| C=C1CC[N+](=[SiH2])[C-]1C | 19.2 |
| C=C1CC=[N+]([SiH3])[C-]1C | 29.4 |

| isomer | energy |
|---|---|
| C=C1CCNC1F | 0.0 |
| C=CCC/N=C\F | 12.6 |
| C=NC(F)C(=C)C | 14.3 |
| C[C@@]12CCN1[C@@H]2F | 32.5 |
| C=C1[CH-]C[NH2+]C1F | 63.2 |

| isomer | energy |
|---|---|
| OC/C=C\C=N/c1ccccc1 | 0.0 |
| OC[C@@H]1[C@@H]2N=C3C=CC=C[C@H]3[C@H]12 | 19.2 |
| OC/C=C\[C]Nc1ccccc1 | 34.2 |
| OC/C=C\[C@@H]1N=C2C=CC=C[C@@H]21 | 39.6 |

| isomer | energy |
|---|---|
| CC(C)(C)/C=C/C=N | 0.0 |
| CC1(C)CC1/C=C\N | 10.5 |
| CC(C)(C)C=C=CN | 18.5 |